Easiest reactions found, calculated (gas phase, no zero-point energy; products apart; closed-shell steps only; from a machine-learned potential)

{"reactant": "OC1COCC=C1F", "reactions_kcal_mol": [{"product": "C=C/C(F)=C\\O.C=O", "barrier": 57.5, "reaction_energy": 30.8, "error": 0.6, "type": "retro-[4+2] cycloaddition"}, {"product": "F[C@@]12CCOC[C@@H]1O2", "barrier": 74.6, "reaction_energy": 5.0, "error": 0.6}, {"product": "C=C[C@@H](F)[C@H](O)C=O", "barrier": 74.7, "reaction_energy": 1.2, "error": 0.6}, {"product": "FC1=CCOC=C1.O", "barrier": 77.2, "reaction_energy": 8.5, "error": 0.6, "type": "loss of water"}, {"product": "C=C(O)/C(F)=C\\CO", "barrier": 81.1, "reaction_energy": 8.0, "error": 0.6}, {"product": "F.OC1=C=CCOC1", "barrier": 97.0, "reaction_energy": 48.3, "error": 0.6, "type": "loss of hydrogen fluoride"}, {"product": "O=CCOC/C=C/F", "barrier": 97.0, "reaction_energy": 16.1, "error": 0.6}]}

{"reactant": "CC(C)=C(C)PN", "reactions_kcal_mol": [{"product": "CC1P(N)C1(C)C", "barrier": 45.6, "reaction_energy": -2.2, "error": 0.5}, {"product": "C=C(C)/C(C)=P/N.[H][H]", "barrier": 50.1, "reaction_energy": 29.2, "error": 0.5, "type": "loss of hydrogen"}, {"product": "CC(=P)C(C)(C)N", "barrier": 69.6, "reaction_energy": 9.4, "error": 0.5, "type": "[1,3] shift of a group"}, {"product": "CC=C(C)C.N=P", "barrier": 77.7, "reaction_energy": 31.5, "error": 0.5}, {"product": "C.CC(C)=C=PN", "barrier": 95.5, "reaction_energy": 22.2, "error": 2.1, "type": "loss of methane"}]}